Calculated reaction energies (gas phase, no zero-point energy; products apart; closed-shell steps only; ±0.6 kcal/mol)

reactant: COC1(F)CNC1=O
product: C=C(F)OC.N=C=O
reaction energy: 7 kcal/mol

reactant: COC1(F)CNC1=O
product: COC1(F)CN=C1O
reaction energy: 15 kcal/mol

reactant: COC1(F)CNC1=O
product: COC1=CNC1=O.F
reaction energy: 40 kcal/mol